Calculated barriers for different R in [R]COC(=O)OC with water (electronic energies, gas phase; reactants and products apart; closed-shell steps only; lowest routes found; ±0.03 eV)

R = trifluoromethyl: COC(=O)OCC(F)(F)F.O → COC(=O)O.OCC(F)(F)F

| R | barrier relative to R = H (eV) | reaction energy (eV) |
|---|---|---|
| methylsulfonyl | -0.12 | -0.09 |
| fluoro | -0.10 | 0.09 |
| trifluoromethyl | -0.10 | 0.01 |
| trifluoromethoxy | -0.06 | -0.05 |
| oxiranyl | -0.05 | 0.04 |
| methyl | -0.03 | 0.17 |
| methoxymethyl | 0.00 | 0.04 |
| difluoromethyl | 0.00 | 0.03 |
| H | 0.00 | 0.17 |
| ethyl | 0.03 | 0.17 |
| trimethylsilyl | 0.03 | 0.20 |
| dimethylphosphino | 0.03 | 0.17 |
| formyl | 0.05 | -0.03 |
| aminomethyl | 0.05 | 0.08 |
| acetamido | 0.16 | 0.06 |
(R = H: 2.25 eV)